Isomers, calculated energies in kJ/mol (gas phase, no zero-point energy; best shapes found; machine-learned potential)

| isomer | energy |
|---|---|
| O=C(O)C(=O)CCO | 0 |
| O=C(O)/C(O)=C/CO | 20 ± 1 |
| O=C1CCOC1(O)O | 30 ± 1 |
| O=C(O)C1(O)CCO1 | 51 ± 1 |
| O=C1OC1(O)CCO | 115 ± 1 |

| isomer | energy |
|---|---|
| CC(=O)C(C)(F)C=C=O | 0 |
| C[C@]1(O)C(=C=O)[C@]1(C)F | 118 ± 3 |
| CC(=O)C(C)(F)C#CO | 133 ± 3 |
| C=C(O)C(C)(F)C#CO | 182 ± 3 |

| isomer | energy |
|---|---|
| C#CC1=C(C)[C@H](O)[C@H](C)O1 | 0 |
| C=C=C1O[C@@H](C)[C@@H](O)C1=C | 24 ± 2 |
| C#CC(=O)[C@@]1(C)[C@@H](C)[C@H]1O | 49 ± 2 |
| C=C=C1O[C@H]2C[C@]1(C)[C@@H]2O | 86 ± 2 |

| isomer | energy |
|---|---|
| N#CSC1(N=N)CCOC1 | 0 |
| COCC(CSC#N)=[N+]=[N-] | 51 ± 3 |
| N#CSCC1(N=N)COC1 | 80 ± 3 |
| N#C/[NH+]=N/C1(C[S-])COC1 | 243 ± 3 |

| isomer | energy |
|---|---|
| B/C=C(/C=C/N)C(=O)NO | 0 |
| BC=C=CC(N)C(=O)NO | 77 ± 3 |
| [NH2+]=CC=C=C[BH2-]C(=O)NO | 100 ± 3 |

| isomer | energy |
|---|---|
| CCC(C=O)/C=C\S | 0 |
| CCC(C=O)CC=S | 3 ± 2 |
| CCC1C=CSOC1 | 29 ± 2 |
| CC[C@H]1C[C@@H]1C=S=O | 71 ± 2 |